Calculated reactions, lowest barriers found (gas phase, electronic energies; products apart; from a machine-learned potential)

Start: C/C(=C\C=C=S)C(C)(Cl)C=O

| product | reaction energy (eV) | barrier (eV) |
|---|---|---|
| C=C(C=O)/C(C)=C/C=C=S.Cl | +0.60 ± 0.03 | 2.17 ± 0.03 |
| C=C1[C@@H](C=C=S)[C@@H](O)[C@]1(C)Cl | +0.64 ± 0.03 | 2.51 ± 0.03 |
| C[C@@](Cl)(C=O)[C@H]1C=CC(=S)C1 | -1.01 ± 0.03 | 3.38 ± 0.03 |
| C=C(Cl)/C(C)=C/C=C=S.C=O | +1.21 ± 0.03 | 3.66 ± 0.03 |

* * *

Start: CNC(ON)ON=C=S

| product | reaction energy (eV) | barrier (eV) |
|---|---|---|
| CNC(=O)ON.N#CS | -2.46 ± 0.03 | 1.37 ± 0.03 |
| C/N=C/ON.O=NC=S | +1.42 ± 0.09 | 2.03 ± 0.03 |

* * *

Start: C=C[C@@H]1C[C@@]1(C)C(=N)CC

| product | reaction energy (eV) | barrier (eV) |
|---|---|---|
| C=C(C/C=C\C)C(=N)CC | -0.31 ± 0.03 | 1.70 ± 0.03 |
| C=C[C@@H]1C[C@@]1(C)/C(N)=C/C | +0.07 ± 0.03 | 2.99 ± 0.03 |
| C=C/C(C)=C(\C)C(=N)CC | -0.43 ± 0.03 | 3.03 ± 0.09 |
| C=CC(=C)/C(C)=C(\N)CC | -0.30 ± 0.03 | 3.17 ± 0.09 |

* * *

Start: CC(=C=O)C(C)(C)/C=C(\N)O

| product | reaction energy (eV) | barrier (eV) |
|---|---|---|
| C[C@@H]1C(=O)[C@@H](C(=N)O)C1(C)C | -0.79 ± 0.03 | 1.20 ± 0.03 |
| CC(=C=O)C(C)(C)CC(N)=O | -1.04 ± 0.03 | 1.73 ± 0.03 |
| CC(C)=CC(=N)O.CC=C=O | +0.39 ± 0.03 | 1.80 ± 0.03 |
| CC1(C)[C@@H]2C(=O)[C@@]1(C)[C@@]2(N)O | +0.95 ± 0.03 | 1.97 ± 0.03 |
| CC(=C=O)C(C)(C)C=C=N.O | +0.96 ± 0.03 | 2.75 ± 0.03 |
| CC(=C=O)C(C)(C)CC(=N)O | -0.54 ± 0.03 | 2.76 ± 0.03 |